Easiest reactions found, calculated (electronic energies, gas phase; reactants and products apart; from a machine-learned potential)

F.O=CF

| product | reaction energy (kcal/mol) | barrier (kcal/mol) |
|---|---|---|
| OC(F)F | -7.5 ± 0.3 | 39.1 ± 0.3 |
| O=C(F)F.[H][H] | 15.2 ± 0.3 | 79.3 ± 0.3 |

* * *

C=C/C=C/OC.O=CCCl

| product | reaction energy (kcal/mol) | barrier (kcal/mol) |
|---|---|---|
| CO[C@H]1C=CCO[C@@H]1CCl | -22.4 ± 0.7 | 27.7 ± 0.7 |
| CO/C=C/C(C)O/C=C\Cl | -5.6 ± 0.7 | 36.0 ± 0.7 |
| C=CCC(OC)O/C=C\Cl | -5.6 ± 0.7 | 36.2 ± 0.7 |
| C=C=C[C@H](OC)[C@H](O)CCl | -2.8 ± 0.7 | 45.1 ± 0.7 |
| C=C=CC(OC)OCCCl | 5.2 ± 0.7 | 49.5 ± 0.7 |

* * *

C=COC.CC(C)C=O

| product | reaction energy (kcal/mol) | barrier (kcal/mol) |
|---|---|---|
| COC(C)OC=C(C)C | -13.0 ± 0.4 | 32.9 ± 0.4 |
| COCCOC=C(C)C | -2.8 ± 0.4 | 45.9 ± 0.4 |
| COC(C)C(=O)C(C)C | -26.2 ± 0.4 | 58.7 ± 0.4 |
| COCCC(=O)C(C)C | -25.7 ± 0.4 | 87.5 ± 0.5 |
| COCCCC(C)C=O | -18.1 ± 0.4 | 102.1 ± 0.4 |

* * *

CC1=C(CCN)C1O

| product | reaction energy (kcal/mol) | barrier (kcal/mol) |
|---|---|---|
| C/C(C=O)=C\CCN | -31.1 ± 0.6 | 43.3 ± 0.6 |
| C/C=C(/C=O)CCN | -35.4 ± 0.6 | 43.8 ± 0.6 |
| CC1=CC/1=C\CN.O | 23.8 ± 0.6 | 60.1 ± 0.6 |
| C=C1C=C1CCN.O | 25.3 ± 0.6 | 65.2 ± 0.6 |
| C=CC1=C(C)C1O.N | 14.9 ± 0.6 | 65.4 ± 0.6 |
| C[C@H]1[C@@H](O)[C@@]12CCN2 | -1.2 ± 0.6 | 71.5 ± 0.6 |

* * *

CC#CS/C(=N\N)POC

| product | reaction energy (kcal/mol) | barrier (kcal/mol) |
|---|---|---|
| CC=C=S.COP=C=NN | 22.1 ± 0.7 | 38.0 ± 2.1 |
| CC#CS/C(NN)=P\OC | 6.1 ± 0.7 | 43.9 ± 0.7 |
| CC#CS.COP=C=NN | 33.6 ± 0.7 | 49.9 ± 0.7 |

* * *

CC1=CCOCS1

| product | reaction energy (kcal/mol) | barrier (kcal/mol) |
|---|---|---|
| C=CC(C)=S.C=O | 25.5 ± 0.5 | 35.5 ± 0.5 |
| C=S.CC1=CCO1 | 50.1 ± 0.5 | 85.7 ± 0.5 |
| CO/C=C\C(C)=S | 11.9 ± 0.5 | 89.1 ± 2.1 |
| C=C=CCOCS | 35.0 ± 0.5 | 93.1 ± 2.1 |

* * *

C=C=C1CCCC(=C)C1=S

| product | reaction energy (kcal/mol) | barrier (kcal/mol) |
|---|---|---|
| C=C1CCCC2=C1SC2=C | -13.2 ± 0.7 | 18.2 ± 0.7 |
| C#CC1=C(S)C(=C)CCC1 | -2.9 ± 0.7 | 30.1 ± 0.7 |
| C#C[C@]12CCC[C@@]1(C)C2=S | 18.5 ± 0.7 | 55.3 ± 0.7 |

* * *

P.c1coc(C2CC2)c1

| product | reaction energy (kcal/mol) | barrier (kcal/mol) |
|---|---|---|
| P[C@H]1C=C[C@H](C2CC2)O1 | -1.0 ± 0.6 | 43.8 ± 0.7 |
| PC1C=C(C2CC2)OC1 | -6.0 ± 0.6 | 46.9 ± 2.1 |
| P[C@H]1C=CO[C@@H]1C1CC1 | -5.0 ± 0.6 | 49.3 ± 2.1 |
| PC1(C2CC2)CC=CO1 | -4.0 ± 0.6 | 53.4 ± 0.7 |
| PC1CC=C(C2CC2)O1 | -5.6 ± 0.6 | 53.7 ± 0.6 |